Isomers, calculated energies in kcal/mol (electronic energies, gas phase; best shapes found; from a machine-learned potential, ±0.6 kcal/mol)

O=Nc1c[nH]cc1O < O=NC1=CNCC1=O < O=NC1=C(O)CN=C1 < O=C1CNC2ON=C12 < O=NC1C=[NH+]C=C1[O-] < N=C/C(N=O)=C1\CO1
0, 9, 10, 36, 37, 56

---

C[C@@H]1CPO[C@]1(C)N < C[C@H]1OPC[C@@]1(C)N < CC(=N)C(C)CPO < CCCPOC(C)=N < C[C@H](C=P)[C@@](C)(N)O
0, 5, 8, 9, 29

---

NC(=O)C1=CCCC1C(=O)O < NC(=O)[C@@H]1[C@@H]2CC[C@H]1C(=O)O2 < N=C(O)C1=CCCC1C(=O)O < N=C1OC(O)(O)C2CCC=C12 < N=C1O[C@@]12CCC[C@H]2C(=O)O
0, 4, 13, 30, 41

---

C=CC1CCC/C1=C\C=O < C=CC1CCC=C1CC=O < C=C[C@@H]1CCC=C1[C@H]1CO1 < C[C@@H]1[C@@H]2CC=C[C@]12[C@H]1CO1
0, 3, 25, 29

---

OB(O)C1=CCCC1Cl < OB(O)C1=CCC(Cl)C1 < C=CC(B(O)O)C(=C)Cl < OB1O[C@@]12CCC[C@H]2Cl
0, 3, 25, 36

---

CN(CO)C(=O)C(N)F < CN1CO[C@@]1(O)[C@H](N)F < CN(CO)[C@@]1(O)N[C@@H]1F
0, 26, 38

---

CCC[C@H]1OC(=O)C[C@H]1C < C[C@@H]1CC(=O)[C@@H](C)C[C@H]1O < C[C@@H]1C[C@@]2(O)O[C@@H]1C[C@@H]2C < CC(C=O)CC(=O)C(C)C < CCCC(=O)C(C)CC=O < C/C(=C\O)CC(=O)C(C)C < CCCC(=O)C(C)/C=C/O ≈ C=C[C@H](O)C[C@H](C)C(C)=O < CC(=C=O)CC(O)C(C)C
0, 6, 12, 16, 18, 25, 27, 27, 34

---

OB(O)C1OO1 < [O-]/[O+]=C\B(O)O < O[B-]1(O)C=[O+]O1
0, 15, 20

---

C=CC/[O+]=C(\O)Cc1ccc(F)cc1 < C=CCOC(=O)CC1=CCC(F)=C[CH+]1 < Fc1ccc(/C=C2/OCCC[OH+]2)cc1
0, 22, 27

---

CC1=COC(C)(C)C1(C)N < C=C1COC[C@@H](C)[C@]1(C)N < C=C(C)[C@@](C)(N)[C@H](C)C=O < C[C@H](C=O)[C@]1(C)NC1(C)C < C/C=C/OC/C(C)=C(/C)N
0, 8, 9, 16, 20